Calculated reactions, lowest barriers found (electronic energies, gas phase; products apart; closed-shell steps only)

**COCC1=CCC[C@H]1[C@@H]1CO1**

| product | reaction energy (kcal/mol) | barrier (kcal/mol) | kind |
|---|---|---|---|
| C=C1CCC[C@H]1[C@@H]1CO1.C=O | 11 ± 1 | 50 ± 1 | loss of formaldehyde |
| COCC1=CCCC1CC=O | -22 ± 1 | 61 ± 2 |  |
| COCC1=CCCC1C(C)=O | -27 ± 1 | 63 ± 2 |  |

* * *

**O=[N+]([O-])C1=CCCC1**

| product | reaction energy (kcal/mol) | barrier (kcal/mol) | kind |
|---|---|---|---|
| [O-][N+]1=C2CCCC2O1 | 30 ± 1 | 53 ± 1 | ring closure (ring of 4) |
| O=NOC1=CCCC1 | 2 ± 1 | 60 ± 1 | [1,2] shift of a group |
| [O-]/[N+](O)=C1\C=CCC1 | 6 ± 1 | 84 ± 1 | [1,5] hydrogen shift |

* * *

**CSC1CCC=C1N(C)C**

| product | reaction energy (kcal/mol) | barrier (kcal/mol) | kind |
|---|---|---|---|
| C=S.CN(C)C1=CCCC1 | 28 ± 1 | 42 ± 1 |  |
| CSC1(N(C)C)C=CCC1 | 6 ± 1 | 84 ± 1 |  |
| C=C/C(=C(\C)SC)N(C)C | 22 ± 1 | 100 ± 1 |  |

* * *

**CC(=O)CC1CCC=C1NC(C)=O**

| product | reaction energy (kcal/mol) | barrier (kcal/mol) | kind |
|---|---|---|---|
| CC(=O)CC1CCC/C1=N\C(C)=O | 5 ± 1 | 78 ± 1 |  |
| C.CC(=O)CC1CCC=C1N=C=O | 19 ± 1 | 88 ± 1 | loss of methane |
| CC(=O)CCCCC=C=NC(C)=O | 37 ± 1 | 98 ± 1 |  |

* * *

**N#CCC1CCC=C1C(=O)O**

| product | reaction energy (kcal/mol) | barrier (kcal/mol) | kind |
|---|---|---|---|
| N#CC[C@]12CC[C@H]1[C@H]2C(=O)O | 33 ± 1 | 86 ± 2 |  |
| C=C/C(C(=O)O)=C(\C)CC#N | 22 ± 1 | 90 ± 1 |  |

* * *

**O=[N+]([O-])C1=CCCC1C1CC1**

| product | reaction energy (kcal/mol) | barrier (kcal/mol) | kind |
|---|---|---|---|
| O=NOC1=CCCC1C1CC1 | 2 ± 1 | 60 ± 1 | [1,2] shift of a group |

* * *

**BrC1C=CCC1**

| product | reaction energy (kcal/mol) | barrier (kcal/mol) | kind |
|---|---|---|---|
| Br.C1=CCC=C1 | 18 ± 1 | 35 ± 1 | loss of hydrogen bromide |
| BrC1CC=CC1 | 2 ± 1 | 64 ± 1 |  |
| BrC1=CC=CC1.[H][H] | 34 ± 1 | 68 ± 1 | loss of hydrogen |

* * *

**OCC1=CCCC1O**

| product | reaction energy (kcal/mol) | barrier (kcal/mol) | kind |
|---|---|---|---|
| O.OCC1=CCC=C1 | 10 ± 1 | 64 ± 1 | loss of water |
| OC[C@]12CCC[C@H]1O2 | 7 ± 1 | 73 ± 1 |  |
| O=C[C@H]1CCC[C@@H]1O | -9 ± 1 | 74 ± 1 |  |
| O[C@H]1CC[C@H]2C[C@]21O | 6 ± 1 | 81 ± 2 |  |
| C=C1C=CCC1O.O | 10 ± 1 | 85 ± 1 | loss of water |
| CC/C=C(\C=O)CO | 5 ± 1 | 85 ± 1 |  |
| O=CCC/C=C/CO | 10 ± 1 | 89 ± 1 |  |
| C=O.OC1C=CCC1 | 22 ± 1 | 93 ± 1 | loss of formaldehyde |
| OCC1=CCC(O)C1 | 1 ± 1 | 100 ± 1 |  |